Calculated reactions, lowest barriers found (electronic energies, gas phase; reactants and products apart; ±0.6 kcal/mol)

Start: C#CC(C)(Cl)OCC
1. C#CC(=C)OCC.Cl; activation energy 36.8 kcal/mol   reaction energy 16.4 kcal/mol  (loss of hydrogen chloride)
2. CCOC(C)=C=CCl; activation energy 41.2 kcal/mol   reaction energy -2.7 kcal/mol  ([1,3] shift of a group)
3. C=C=C(C)Cl.CC=O; activation energy 49.4 kcal/mol   reaction energy 6.0 kcal/mol  (loss of acetaldehyde)
4. CC1=C(Cl)CC(C)O1; activation energy 63.9 kcal/mol   reaction energy -36.7 kcal/mol
5. CCOC=C=C(C)Cl; activation energy 69.7 kcal/mol   reaction energy -1.6 kcal/mol  ([1,3] shift of a group)
6. CC1=C(Cl)CCCO1; activation energy 74.7 kcal/mol   reaction energy -37.2 kcal/mol
7. C#CC(=C)Cl.CCO; activation energy 75.5 kcal/mol   reaction energy 20.5 kcal/mol  (loss of ethanol)

* * *

Start: C=C(C)NC=N.N/N=C(/O)S
1. C=C(C)NC(N)N(N)C(=O)S; activation energy 6.8 kcal/mol   reaction energy -24.5 kcal/mol  (addition)
2. CC(C)=NC=N.NNC(=O)S; activation energy 10.7 kcal/mol   reaction energy -11.3 kcal/mol
3. CC(C)(NC=N)N(N)C(=O)S; activation energy 21.5 kcal/mol   reaction energy -36.4 kcal/mol  (addition)
4. CC(C)(NC=N)C(O)(S)N=N; activation energy 33.6 kcal/mol   reaction energy -10.5 kcal/mol  (addition)
5. C=C(C)NCNC(O)(S)N=N; activation energy 48.2 kcal/mol   reaction energy 2.8 kcal/mol  (addition)

* * *

Start: C/C=C(/Cl)SCC
1. C=C.CCC(=S)Cl; activation energy 46.3 kcal/mol   reaction energy 21.8 kcal/mol  (loss of ethylene)
2. C=CC(=S)Cl.CC; activation energy 68.0 kcal/mol   reaction energy 17.8 kcal/mol  (loss of ethane)